Computed barriers for different R in [R]C(C)O[N+](=O)[O-] (electronic energies, gas phase; products apart; closed-shell steps only; lowest routes found; from a machine-learned potential, ±3 kJ/mol)

R = phenoxy: CC(Oc1ccccc1)O[N+](=O)[O-] → CC(=O)Oc1ccccc1.O=NO

| R | barrier (kJ/mol) | reaction energy (kJ/mol) |
|---|---|---|
| chloro | 173 | -123 |
| silyl | 173 | -72 |
| methoxy | 177 | -161 |
| phenoxy | 181 | -148 |
| carboxy | 183 | -87 |
| trifluoromethoxy | 183 | -137 |
| ethynyl | 184 | -93 |
| hydroxy | 186 | -149 |
| chloromethyl | 189 | -86 |
| allyl | 190 | -89 |
| isopropyl | 190 | -91 |
| hydroxymethyl | 192 | -100 |